Computed reactions, easiest found (gas phase, no zero-point energy; relative to separate molecules; ±1 kcal/mol)

Reactions of C1=CCC=C1.Nc1ccc(CF)cc1

| product | barrier (kcal/mol) | reaction energy (kcal/mol) |
|---|---|---|
| NC1=CC=C(CF)[C@@H]2[C@H]1[C@@H]1C=C[C@H]2C1 | 31.3 | 1.0 |
| N[C@@]12C=CC(CF)=C[C@@H]1[C@H]1C=C[C@@H]2C1 | 33.5 | 6.7 |
| NC1=C[C@@H]2[C@@H]3C=C[C@@H](C3)[C@]2(CF)C=C1 | 37.2 | 4.7 |
| Nc1ccc(CF)c(C2C=CCC2)c1 | 49.1 | -20.9 |